Computed reactions, easiest found (gas phase, electronic energies; closed-shell steps only)

reaction, reaction energy, barrier (kcal/mol)
Nc1ccc(Cc2ccccc2)cc1 >> N=C1C=CC(Cc2ccccc2)=CC1  26.2 ± 1.0  89.4 ± 2.2
Nc1ccc(Cc2ccccc2)cc1 >> NC1=CCC2=CC1c1ccccc1C2  60.7 ± 1.0  105.7 ± 1.0